Computed reactions, easiest found (gas phase, no zero-point energy; products apart; closed-shell steps only)

{
  "reactant": "CC(Cl)CF",
  "reactions_ev": [
    {
      "product": "CC(F)CCl",
      "barrier": 2.59,
      "reaction_energy": -0.05,
      "error": 0.02
    },
    {
      "product": "C=CCF.Cl",
      "barrier": 2.65,
      "reaction_energy": 0.95,
      "error": 0.02,
      "type": "loss of hydrogen chloride"
    },
    {
      "product": "C/C=C\\F.Cl",
      "barrier": 2.72,
      "reaction_energy": 0.82,
      "error": 0.02,
      "type": "loss of hydrogen chloride"
    },
    {
      "product": "C/C=C/F.Cl",
      "barrier": 2.77,
      "reaction_energy": 0.85,
      "error": 0.02,
      "type": "loss of hydrogen chloride"
    },
    {
      "product": "C=C(C)Cl.F",
      "barrier": 2.93,
      "reaction_energy": 0.51,
      "error": 0.02,
      "type": "loss of hydrogen fluoride"
    },
    {
      "product": "CCC(F)Cl",
      "barrier": 3.34,
      "reaction_energy": -0.05,
      "error": 0.02
    },
    {
      "product": "FCCCCl",
      "barrier": 3.42,
      "reaction_energy": 0.06,
      "error": 0.02
    },
    {
      "product": "CC(C)(F)Cl",
      "barrier": 3.88,
      "reaction_energy": -0.27,
      "error": 0.02
    },
    {
      "product": "ClC1CC1.F",
      "barrier": 3.96,
      "reaction_energy": 0.99,
      "error": 0.02,
      "type": "loss of hydrogen fluoride"
    },
    {
      "product": "C=CCl.CF",
      "barrier": 4.07,
      "reaction_energy": 1.3,
      "error": 0.09,
      "type": "loss of fluoromethane"
    }
  ]
}